Calculated reactions, lowest barriers found (gas phase, no zero-point energy; relative to separate molecules; products apart, ions in contact; closed-shell steps only; from a machine-learned potential)

reactant: C=NSC(S)NCF
product: C=NSC([S-])[NH2+]CF
barrier: 34.3 ± 0.6 kcal/mol
reaction energy: 19.3 ± 0.6 kcal/mol

reactant: C=NSC(S)NCF
product: C=NS.FCNC=S
barrier: 35.2 ± 0.6 kcal/mol
reaction energy: 9.2 ± 0.6 kcal/mol

reactant: C=NSC(S)NCF
product: CN=S.FCNC=S
barrier: 39.3 ± 0.6 kcal/mol
reaction energy: 23.3 ± 2.1 kcal/mol

reactant: C=NSC(S)NCF
product: C=NSC(S)N=C.F
barrier: 51.1 ± 0.6 kcal/mol
reaction energy: 14.6 ± 0.6 kcal/mol

reactant: C=NSC(S)NCF
product: CN=S.FC/N=C/S
barrier: 51.7 ± 0.6 kcal/mol
reaction energy: 32.2 ± 2.1 kcal/mol

reactant: C=NSC(S)NCF
product: CN=S.FC/N=C\S
barrier: 54.4 ± 0.6 kcal/mol
reaction energy: 35.5 ± 2.1 kcal/mol

reactant: C/C(N)=C1\S[C@H](C)C[C@]1(C)N
product: C=CC[C@](C)(N)C(=S)[C@H](C)N
barrier: 69.7 ± 0.8 kcal/mol
reaction energy: 27.5 ± 0.8 kcal/mol

reactant: C/C(N)=C1\S[C@H](C)C[C@]1(C)N
product: CC(=N)/C(SC(C)C)=C(/C)N
barrier: 94.1 ± 0.8 kcal/mol
reaction energy: 5.6 ± 0.8 kcal/mol

reactant: C/C(N)=C1\S[C@H](C)C[C@]1(C)N
product: C.C[C@@H]1C[C@](C)(N)C(=C=N)S1
barrier: 106.9 ± 2.1 kcal/mol
reaction energy: 31.6 ± 0.8 kcal/mol

reactant: CC1=COCC1N
product: C/C(C=O)=C/CN
barrier: 60.4 ± 0.5 kcal/mol
reaction energy: 2.0 ± 0.5 kcal/mol

reactant: CC1=COCC1N
product: C/C(N)=C(/C)C=O
barrier: 67.0 ± 0.5 kcal/mol
reaction energy: -12.8 ± 0.5 kcal/mol

reactant: CC1=COCC1N
product: CO/C=C(/C)C=N
barrier: 67.1 ± 0.5 kcal/mol
reaction energy: 11.6 ± 0.5 kcal/mol

reactant: CC1=COCC1N
product: Cc1ccoc1.N
barrier: 70.0 ± 0.5 kcal/mol
reaction energy: -2.6 ± 0.5 kcal/mol

reactant: CC1=COCC1N
product: C[C@]12COC[C@H]1N2
barrier: 83.8 ± 0.5 kcal/mol
reaction energy: 13.5 ± 0.5 kcal/mol

reactant: CC1=COCC1N
product: C[C@H]1[C@@H]2OC[C@]12N
barrier: 91.1 ± 2.1 kcal/mol
reaction energy: 34.4 ± 0.5 kcal/mol

reactant: C=COCC(C=O)/C=C/C
product: C=C(C=O)/C=C/C.CC=O
barrier: 44.9 ± 0.4 kcal/mol
reaction energy: -0.9 ± 0.4 kcal/mol

reactant: C=COCC(C=O)/C=C/C
product: C/C=C/C1=COCCOC1
barrier: 53.2 ± 0.4 kcal/mol
reaction energy: -0.8 ± 0.4 kcal/mol

reactant: CC(=O)N(CO)CO
product: C/C(O)=N\CO.C=O
barrier: 33.1 ± 0.6 kcal/mol
reaction energy: 34.0 ± 0.6 kcal/mol

reactant: CC(=O)N(CO)CO
product: C=O.CC(=O)NCO
barrier: 56.6 ± 0.6 kcal/mol
reaction energy: 18.3 ± 0.6 kcal/mol

reactant: CC(=O)N(CO)CO
product: CC1(O)OCN1CO
barrier: 66.1 ± 0.6 kcal/mol
reaction energy: 29.2 ± 0.6 kcal/mol

reactant: CC(=O)N(CO)CO
product: C=C(O)N(CO)CO
barrier: 69.0 ± 0.6 kcal/mol
reaction energy: 25.2 ± 0.6 kcal/mol

reactant: CC(=O)N(CO)CO
product: C=C([O-])[NH+](CO)CO
barrier: 74.9 ± 0.6 kcal/mol
reaction energy: 40.2 ± 0.6 kcal/mol

reactant: C1CN2CC1N2.NC#CON
product: N[C][C@H](ON)N1[C@H]2CCN1C2
barrier: 36.0 ± 0.8 kcal/mol
reaction energy: -21.5 ± 0.8 kcal/mol

reactant: C1CN2CC1N2.NC#CON
product: C1CN2CC1[N-]2.NOC=C=[NH2+]
barrier: 41.6 ± 2.1 kcal/mol
reaction energy: 34.5 ± 2.1 kcal/mol